Computed reactions and barriers (gas phase, electronic energies; reactants and products apart; from a machine-learned potential, ±2 kJ/mol)

FC1=CCC[C:1]1([SiH3:2])[Cl:3]>>FC1=CCC[CH:1]1[SiH2:2][Cl:3]
broken C1–Cl3, Si2–H4; formed C1–H4, Si2–Cl3
activation energy 154 kJ/mol   energy change -160 kJ/mol

FC1=C[CH2:1]C[C:2]1([SiH3])[Cl:3]>>FC1=[C:2]([SiH3])C[CH:1]=C1.[ClH:3]
broken C1–H4, C2–Cl3; formed Cl3–H4
activation energy 155 kJ/mol   energy change +42 kJ/mol

FC1=CC[CH2:1][C:2]1([SiH3])[Cl:3]>>FC1=CC[CH:1]=[C:2]1[SiH3].[ClH:3]
broken C1–H4, C2–Cl3; formed Cl3–H4
activation energy 180 kJ/mol   energy change +45 kJ/mol

FC1=C[CH2:1]C[C:2]1(Cl)[SiH3:3]>>FC1=[C:2](Cl)C[CH:1]=C1.[SiH4:3]
broken C1–H4, C2–Si3; formed Si3–H4
activation energy 240 kJ/mol   energy change +116 kJ/mol


C=[C:3]=[N:4][CH:5]=[C:6]=O.CNCC[CH:1]=[O:2]>>C=[C:3]1[O:2][C@@H:1](CCNC)[C@H:5]2[N:4]1[C:6]2=O
formed C1–C5, O2–C3, N4–C6
activation energy 136 kJ/mol   energy change -88 kJ/mol